Isomers, calculated energies in kcal/mol (gas phase, electronic energies; best shapes found; machine-learned potential)

isomer,energy
CC/C=C(\C=O)C(C)O,0.0
C=C[C@](C)(C=O)[C@@H](C)O,5.2 ± 0.4
C=C/C(=C\OC)C(C)O,20.3 ± 0.4

isomer,energy
C=CC1=C(O)C(=O)/C1=C\O,0.0
C=C/C(=C/C=O)C(O)=C=O,3.6 ± 0.4
C=C/C(C#CO)=C(\O)C=O,19.2 ± 0.4
C=CC(=C=CO)C(O)=C=O,35.0 ± 0.4

isomer,energy
C=CNC(=S)NC=O,0.0
C=CNC(=S)/N=C/O,12.9 ± 0.6
C=CN/C(S)=N\C=O,19.1 ± 0.6
C/C=[NH+]\C(=S)/N=C\[O-],31.1 ± 0.6
C/C=[NH+]\C(=S)/N=C/[O-],31.6 ± 0.6
C=C/N=C(\[S-])[NH2+]C=O,45.6 ± 0.6

isomer,energy
CC1=CC[C@H](C(=O)Cl)[C@H](C)S1,0.0
C/C=C(\CCC(C)=S)C(=O)Cl,16.2 ± 0.8
CCC(/C=C\C(C)=S)C(=O)Cl,19.6 ± 0.8
C=CC(CCC(C)=S)C(=O)Cl,22.5 ± 0.8
CC1=C[CH-]C2C(Cl)O[S+]1C2C,47.9 ± 0.8

isomer,energy
C#CC(=N)OCC=O,0.0
C#CC1=NOCC1O,23.8 ± 0.6
C=C=C1NOCC1=O,26.2 ± 0.6
C#C[C@]12NOC[C@H]1O2,50.7 ± 0.6
C1=COC2CONC=12,60.5 ± 0.6
C#C[C-]1NOCC=[O+]1,83.2 ± 0.6

isomer,energy
C=C1CN=C1CSC,0.0
C#C/C(CSC)=N\C,9.8 ± 0.6
C=C=C(CSC)N=C,12.2 ± 0.6
C=C1/C(=N/C)C1SC,26.1 ± 0.6

isomer,energy
S=C(NCCl)Nc1ccncc1,0.0
S/C(=N/c1ccncc1)NCCl,10.9 ± 0.8
S/C(=N/CCl)Nc1ccncc1,13.3 ± 0.8
S=C(/N=C1/C=CN=CC1)NCCl,25.4 ± 0.8
S=C(/N=C1\C=CN=CC1)NCCl,27.4 ± 0.8
[S-]/C(=N\CCl)[NH2+]c1ccncc1,30.7 ± 0.8

isomer,energy
C[C@H]1NC(F)=NC[C@H]1ON,0.0
C=CC(CNC(=N)F)ON,15.3 ± 0.7
C=CC(C/N=C(\N)F)ON,18.7 ± 0.7

isomer,energy
CC(F)=C=PO,0.0
CC1=P(O)=C1F,3.4 ± 0.4
C[P+]([O-])=C=CF,9.1 ± 0.4
CP(O)C#CF,18.5 ± 0.4
CP=C=C(O)F,18.8 ± 0.4

isomer,energy
CNC(=S)NC(=O)OC,0.0
CN/C(S)=N\C(=O)OC,16.2 ± 0.6
C/N=C(/S)NC(=O)OC,21.5 ± 0.6
CNC(=S)/N=C(/O)OC,26.5 ± 0.6
C[NH2+]C(=S)/N=C(\[O-])OC,32.6 ± 0.6
C[NH2+]C(=S)/N=C(/[O-])OC,35.6 ± 0.6